Easiest reactions found, calculated (gas phase, electronic energies; products apart; closed-shell steps only)

# O=NOCC1CCC1
- N=O.O=CC1CCC1: energy change 0.55 ± 0.09 eV; barrier 1.81 ± 0.02 eV
- C=C1CCC1.O=NO: energy change 0.76 ± 0.02 eV; barrier 2.57 ± 0.02 eV
- O=N[C@@H]1CC[C@@H]1CO: energy change -0.26 ± 0.02 eV; barrier 2.88 ± 0.03 eV
- O=NOC1CCCC1: energy change -0.92 ± 0.02 eV; barrier 3.31 ± 0.03 eV
- C=CCCCON=O: energy change -0.14 ± 0.02 eV; barrier 3.71 ± 0.02 eV